Calculated barriers (electronic energies, gas phase; from a machine-learned potential, ±0.02 eV)

reactant: CC(=O)C[C@H](O)[C@H](O)c1ccco1
product: C[C@]1(O)C[C@H](O)[C@@H](c2ccco2)O1
barrier: 1.76 eV

reactant: CC(=O)C[C@H](O)[C@H](O)c1ccco1
product: C=C1C[C@H](O)[C@H](O)[C@@H]2OC=C[C@H]2O1
barrier: 2.61 eV

reactant: CC(=O)C[C@H](O)[C@H](O)c1ccco1
product: CC(=O)CCO.O=Cc1ccco1
barrier: 4.14 eV

reactant: CC(=O)C[C@H](O)[C@H](O)c1ccco1
product: CC(C)=O.O=CC(O)c1ccco1
barrier: 4.16 eV